Calculated reactions, lowest barriers found (gas phase, electronic energies; products apart; machine-learned potential, ±3 kJ/mol)

CC(S)=C1NCN1

| product | barrier (kJ/mol) | reaction energy (kJ/mol) |
|---|---|---|
| CC1SC12NCN2 | 160 | 12 |
| CC(=S)C1=NCN1.[H][H] | 238 | 104 |
| C=N/C([NH-])=C(/C)[SH2+] | 348 | 166 |

CCC(SN)N(C)OC

| product | barrier (kJ/mol) | reaction energy (kJ/mol) |
|---|---|---|
| CCC([NH2+][S-])N(C)OC | 216 | 71 |
| C=NC(CC)SN.CO | 248 | -70 |
| CC/C(=N\C)SN.CO | 253 | -102 |
| C/C=C/SN.CNOC | 333 | 92 |